Isomers, calculated energies in kcal/mol (gas phase, no zero-point energy; best shapes found; machine-learned potential)

O=C1C[C@@]2(C[C@@H]1O)C[C@@H]2Cl  0.0
C=C(CC(=O)C=O)C(C)Cl  3.2 ± 0.7
C=C1C/C(=C/O)OCC1Cl  8.1 ± 0.7
C[C@@]12C[C@]1(C=O)OC[C@@H]2Cl  8.3 ± 0.7
C[C@@]12C[C@]1(C=O)OC[C@H]2Cl  9.2 ± 0.7
C=C(Cl)C(=C)C/C(O)=C/O  18.0 ± 0.7

C/C(F)=C/CC(C)C(=O)O  0.0
C[C@@H]1CC(=O)[C@@](C)(F)[C@@H]1O  5.8 ± 0.7
C[C@H](F)C(=O)C[C@@H](C)C=O  12.7 ± 0.7
C/C(F)=C1/C[C@@H](C)[C@@H](O)O1  17.3 ± 0.7
CCC/C(OC=O)=C(/C)F  18.1 ± 0.7
C/C(F)=C(\O)CC(C)C=O  22.1 ± 0.7

C/C=C(C#N)/C=C\N  0.0
C/C=C(C#N)\C=C\N  0.9 ± 0.6
C=C(C#N)C(C)C=N  6.6 ± 0.6
C[C@@H]1C(C#N)=C[C@@H]1N  16.4 ± 0.6
CC1C(=C=N)C=C1N  38.4 ± 0.6
C[C@@H]1C(=C=N)[C@@H]2N[C@H]12  58.7 ± 0.6

N#COC(Cl)C=O  0.0
O=C=NO/C=C\Cl  30.2 ± 0.5
O=NC1=CC(Cl)O1  60.5 ± 2.1
Cl[C@@H]1OC2=NO[C@@H]21  87.6 ± 0.5